Easiest reactions found, calculated (electronic energies, gas phase; reactants and products apart; ±0.8 kcal/mol)

product, barrier, reaction energy (kcal/mol)

From C=Cc1nosc1=O.CC1=C(C=S)C1
C[C@]12CC1=CS[C@@H](c1nosc1=O)C2	9.0	-42.5  ([4+2] cycloaddition)
C[C@]12CC1=CSC[C@H]2c1nosc1=O	11.2	-43.4  ([4+2] cycloaddition)

* * *

From CC[C@H](C)[C@@]1(Cl)C=NCC1
CC/C(C)=C1\C=NCC1.Cl	46.5	+13.7  (loss of hydrogen chloride)
C=CCC.ClC1=CNCC1	67.3	+34.2
[C-]#[N+]CC[C@@H](Cl)[C@@H](C)CC	77.0	+15.7
CC[C@H](C)[C@@]1(Cl)[C]NCC1	79.3	+31.8  ([1,2] hydrogen shift)

* * *

From C/C=C1/CSS1.FC1=CSCC1
C[C@H](C1=CSS1)[C@H]1SCC[C@@H]1F	28.2	-34.4  (addition)
C[C@H](C1=CSS1)[C@]1(F)CCSC1	28.8	-34.0  (addition)
C=C[C@]1([C@H]2SCC[C@@H]2F)CSS1	35.2	-24.5  (addition)
CC[C@]1([C@@H]2CSC=C2F)CSS1	75.0	-23.4  (addition)